Loss of hydrogen chloride, calculated (gas phase, no zero-point energy; products apart; closed-shell steps only; machine-learned potential, ±0.6 kcal/mol)

(reaction energy; kcal/mol)
- CP1[C@H](F)SC[C@]1(Cl)CF → CP1C(CF)=CSC1F.Cl: 11.1
- C/C=C\C(=C\O)OCCl → Cl.O/C=C1\OC[C@H]2C[C@@H]12: 5.1
- CCCC(O)Cl → CC/C=C/O.Cl: 19.9
- O=C1N2[C@H](Cl)[C@@]12O → Cl.O=C1C=NC1=O: -11.0
- CC/N=C(/OC)C(C)Cl → C/C=N/C(=C\C)OC.Cl: 19.7
- C[C@]1(N)C[C@@H](Cl)C[C@H]1O → C[C@]1(N)CC=C[C@H]1O.Cl: 16.7
- CC/C(C)=N/C(O)(O)Cl → CC/C(C)=N/C(=O)O.Cl: -8.2
- C[C@H](O)[C@@H](O)C(N)(Cl)Cl → CC(O)/C(O)=C(/N)Cl.Cl: 12.1
- C=C=C(C)C(C)(Cl)OC → C#C/C(C)=C(\C)OC.Cl: 18.0
- CC(C)(N)CCl → CC1(C)CN1.Cl: 30.2
- CC1NP(Cl)C(=C=S)O1 → CC1N=PC(=C=S)O1.Cl: 33.2
- CCC1(CO)NC(Cl)=C1[SiH3] → CC/C(CO)=N/C#C[SiH3].Cl: 16.4